Calculated reactions (electronic energies, gas phase; products apart; from a machine-learned potential, ±0.6 kcal/mol)

reactant: CC[C@@H](F)[C@@H:1](/C=C/[OH:3])[Cl:2]
product: CCC(F)/[CH:1]=C\C=[O:3].[ClH:2]
bonds: broken C1–Cl2, O3–H4; formed Cl2–H4
reaction energy: 10.8 kcal/mol
barrier: 48.4 kcal/mol

reactant: CC[C@@H](F)[C@H](Cl)/[CH:1]=C/[OH:2]
product: CC[C@@H](F)[C@H](Cl)[CH2:1]C=[O:2]
bonds: broken O2–H3; formed C1–H3
reaction energy: -6.4 kcal/mol
barrier: 61.0 kcal/mol

reactant: CC[C@@H:1]([F:2])[C@H:3](Cl)/C=C/O
product: CC/[CH:1]=[C:3](Cl)\C=C\O.[FH:2]
bonds: broken C1–F2, C3–H4; formed F2–H4
reaction energy: 11.2 kcal/mol
barrier: 63.1 kcal/mol

reactant: C[CH2:1][C@H:2]([C@H](Cl)/C=C/O)[F:3]
product: C/[CH:1]=[CH:2]/C(Cl)/C=C/O.[FH:3]
bonds: broken C1–H4, C2–F3; formed F3–H4
reaction energy: 14.6 kcal/mol
barrier: 64.3 kcal/mol

reactant: C[CH2:1][C@@H:2](F)[C@H:3](Cl)/C=[CH:4]/O
product: C/[CH:1]=[CH:2]/F.O[CH2:4]/C=[CH:3]/Cl
bonds: broken C1–H5, C2–C3; formed C4–H5
reaction energy: 32.2 kcal/mol
barrier: 69.7 kcal/mol

reactant: C[CH2:1][C@@H:2](F)[C@H:3](Cl)/C=[CH:4]/O
product: C/[CH:1]=[CH:2]\F.O[CH2:4]/C=[CH:3]/Cl
bonds: broken C1–H5, C2–C3; formed C4–H5
reaction energy: 31.5 kcal/mol
barrier: 70.8 kcal/mol